Computed reactions, easiest found (gas phase, no zero-point energy; products apart; closed-shell steps only; machine-learned potential)

product, barrier, reaction energy (kcal/mol)

CCCC1(F)CCO1
C=C.CCCC(=O)F	59.3 ± 0.6	-1.7 ± 0.6  (retro-[2+2] cycloaddition)
C=C(F)CCC.C=O	68.2 ± 0.6	20.5 ± 0.6  (retro-[2+2] cycloaddition)
CCC/C(F)=C\CO	93.0 ± 0.6	3.2 ± 0.6
CCC/C(F)=C/CO	94.3 ± 0.6	1.4 ± 0.6


NCC(/C=C(\Br)CC=O)CO
C=O.NC/C=C\C(Br)CC=O	54.5 ± 0.8	24.0 ± 0.8  (loss of formaldehyde)
C=N.O=CCC(Br)/C=C\CO	60.7 ± 0.8	26.6 ± 0.8
NCC(/C=C(Br)/C=C/O)CO	69.4 ± 0.8	9.1 ± 0.8  ([1,3] hydrogen shift)
C=O.NCC/C=C(\Br)CC=O	96.6 ± 0.8	22.1 ± 0.8  (loss of formaldehyde)
C=N.O=CC/C(Br)=C/CCO	105.0 ± 0.8	25.3 ± 0.8


NC1(N=O)CO1
NC1=NOOC1	31.7 ± 2.0	12.1 ± 0.4  ([1,3] shift of a group)
NC(C[O-])=[N+]=O	34.3 ± 2.1	24.1 ± 2.0  (ring opening)
NC(C=O)N=O	38.9 ± 2.0	-16.9 ± 0.4
NC(=O)CN=O	45.4 ± 2.1	-37.8 ± 0.4